[1,4] hydrogen shift: 10 computed examples (gas phase, no zero-point energy; closed-shell steps only)

barrier in kcal/mol
CN=C=C=C(OC)C(N)=S>>C=[N+]=C=C/C(OC)=C(/N)[S-]  61 ± 1
CC(C=O)N=C=C=S>>CC(C=O)=[N+]=C=C[S-]  44 ± 2
C=CN1CC(C)(N=C)CC1=C>>C=C[N+]1=CC(C)(N=C)C[C-]1C  84 ± 1
C=C1OCN(C)C1=C=O>>C=c1oc[n+](C)/c1=C/[O-]  54 ± 1
CCOC=C=CCl>>C/C=[O+]/[CH-]/C=C\Cl  43 ± 1
C#CC(OC)=C(C)C>>C#C[C-]([O+]=C)C(C)C  80 ± 2
CC(C)SC#CO>>CC(C)=[S+]/[C-]=C/O  57 ± 1
C=C(N)C(=S)CC>>C/C=C(/[S-])C(C)=[NH2+]  52 ± 1
C#CC(F)C(=C)SN>>C#CC(F)C(C)=S=N  78 ± 1
C/C=C1\NC=CCN1C>>CCC1=[N+](C)[CH-]C=CN1  73 ± 1